Computed reactant, transition state and product (gas phase, electronic energies; machine-learned potential, ±0.6 kcal/mol)

BC(C)C(=C=S)C(C)=O → C=C[BH2-]/C(C#[S+])=C(/C)O

Reactant (Å):
B -1.816 -0.671 0.098
C -1.201 0.589 -0.576
C -1.228 1.969 0.057
C 0.132 -0.192 -0.427
C 0.467 -1.022 -1.409
S 0.848 -1.958 -2.576
C 1.029 -0.100 0.769
C 2.301 -0.908 0.725
O 0.743 0.590 1.721
H -2.212 -1.557 -0.592
H -1.799 -0.778 1.283
H -1.414 0.652 -1.642
H -0.449 2.615 -0.351
H -2.191 2.425 -0.169
H -1.106 1.924 1.133
H 2.065 -1.970 0.642
H 2.900 -0.632 -0.143
H 2.863 -0.728 1.635

Transition state (Å), 32 kcal/mol above it:
B -1.515 -0.608 -0.027
C -1.618 0.917 -0.425
C -1.743 1.967 0.479
C 0.098 -0.892 -0.268
C 0.420 -1.865 -1.092
S 0.739 -3.027 -2.071
C 1.141 -0.123 0.403
C 2.575 -0.560 0.283
O 0.872 0.894 1.052
H -2.176 -1.258 -0.801
H -1.796 -0.783 1.135
H -1.338 1.215 -1.436
H -0.591 1.607 0.631
H -1.767 2.997 0.146
H -2.147 1.749 1.462
H 2.665 -1.640 0.382
H 2.946 -0.286 -0.707
H 3.171 -0.055 1.036

Product (Å), at 13 kcal/mol:
B -1.475 -0.515 -0.059
C -1.667 1.024 -0.464
C -2.038 1.992 0.392
C 0.160 -0.907 -0.277
C 0.397 -2.044 -0.914
S 0.520 -3.374 -1.676
C 1.192 -0.137 0.244
C 2.635 -0.497 0.251
O 0.940 1.010 0.808
H -2.129 -1.261 -0.747
H -1.652 -0.696 1.128
H -1.503 1.336 -1.496
H -0.014 1.244 0.680
H -2.193 3.018 0.081
H -2.236 1.760 1.434
H 2.804 -1.473 -0.190
H 3.196 0.260 -0.296
H 2.994 -0.491 1.280

Bond lengths, start to saddle to product (Å; atoms in order): C2–C4 1.55, 2.50, 2.67; C3–H13 1.09, 1.22, 2.18; B1–C4 2.07, 1.66, 1.70; O9–H13 3.13, 1.68, 0.99